Calculated reactions, lowest barriers found (electronic energies, gas phase; products apart; closed-shell steps only; machine-learned potential, ±0.02 eV)

Start: NCC(=O)CCF

| product | reaction energy (eV) | barrier (eV) | kind |
|---|---|---|---|
| C=CC(=O)CN.F | 0.53 | 2.54 | loss of hydrogen fluoride |
| C=C.NCC(=O)F | 0.50 | 2.57 | loss of ethylene |
| NC/C(O)=C/CF | 0.35 | 2.93 | [1,3] hydrogen shift |
| C=N.CCF.[C-]#[O+] | 1.17 | 3.68 |  |